Lowest calculated barriers found (gas phase, no zero-point energy; reactants and products apart; closed-shell steps only)

Reactant: NC(=C=O)[NH+]1[BH2-]C1N
Product: NC(=C=O)N1[BH2-]C1[NH3+]
Reaction energy: 108 ± 2 kJ/mol
Barrier: 156 ± 2 kJ/mol

* * *

Reactant: CC(C)CC(/C=C/O)C(=O)F
Product: C=C(C)C.O=C(F)/C=C\CO
Reaction energy: 100 ± 3 kJ/mol
Barrier: 249 ± 3 kJ/mol

Reactant: CC(C)CC(/C=C/O)C(=O)F
Product: CC(C)CC(CC=O)C(=O)F
Reaction energy: -44 ± 3 kJ/mol
Barrier: 253 ± 3 kJ/mol

Reactant: CC(C)CC(/C=C/O)C(=O)F
Product: CC(C)CC1=C(F)OC(O)C1
Reaction energy: 31 ± 3 kJ/mol
Barrier: 265 ± 3 kJ/mol

Reactant: CC(C)CC(/C=C/O)C(=O)F
Product: CC(C)CC1=C[C@@H](O)O[C@H]1F
Reaction energy: 11 ± 3 kJ/mol
Barrier: 274 ± 3 kJ/mol

Reactant: CC(C)CC(/C=C/O)C(=O)F
Product: C#CC(CC(C)C)C(=O)F.O
Reaction energy: 117 ± 3 kJ/mol
Barrier: 347 ± 3 kJ/mol

Reactant: CC(C)CC(/C=C/O)C(=O)F
Product: C[C@@H]1C[C@H](O)C[C@H](C(=O)F)C1
Reaction energy: -95 ± 3 kJ/mol
Barrier: 425 ± 3 kJ/mol

* * *

Reactant: CC/C(F)=C/S.COC=C1CC1
Product: CC[C@@](F)(C=S)[C@@H](OC)C1CC1
Reaction energy: -127 ± 4 kJ/mol
Barrier: 82 ± 4 kJ/mol

Reactant: CC/C(F)=C/S.COC=C1CC1
Product: C/C=C(/F)[C@@H](S)[C@H](OC)C1CC1
Reaction energy: -125 ± 4 kJ/mol
Barrier: 141 ± 4 kJ/mol

* * *

Reactant: OC1(Cl)COC/C1=C\F
Product: Cl.O=C1COC/C1=C\F
Reaction energy: 18 ± 3 kJ/mol
Barrier: 125 ± 3 kJ/mol

Reactant: OC1(Cl)COC/C1=C\F
Product: FC[C@@]12COC[C@]1(Cl)O2
Reaction energy: 42 ± 3 kJ/mol
Barrier: 287 ± 3 kJ/mol

Reactant: OC1(Cl)COC/C1=C\F
Product: C=C(CF)C(O)(Cl)C=O
Reaction energy: -17 ± 3 kJ/mol
Barrier: 304 ± 9 kJ/mol

Reactant: OC1(Cl)COC/C1=C\F
Product: F/C=C1\COC=C1Cl.O
Reaction energy: 39 ± 3 kJ/mol
Barrier: 320 ± 3 kJ/mol

Reactant: OC1(Cl)COC/C1=C\F
Product: O=C(Cl)COC/C=C\F
Reaction energy: -1 ± 3 kJ/mol
Barrier: 321 ± 3 kJ/mol

* * *

Reactant: B=CC#C.OC1=CCOP1
Product: OC1=CCOP1CC1=CB1
Reaction energy: -271 ± 3 kJ/mol
Barrier: 52 ± 3 kJ/mol

* * *

Reactant: C[C@@H]1CN(C)C(=S)[C@H](F)N1
Product: CC1CN(C)C(=S)C=N1.F
Reaction energy: 30 ± 3 kJ/mol
Barrier: 167 ± 3 kJ/mol

Reactant: C[C@@H]1CN(C)C(=S)[C@H](F)N1
Product: CC1CN(C)C(S)=C(F)N1
Reaction energy: 80 ± 3 kJ/mol
Barrier: 284 ± 3 kJ/mol

Reactant: C[C@@H]1CN(C)C(=S)[C@H](F)N1
Product: C[C@@H]1CN(C)[C@@]2(S)[C@H](F)N12
Reaction energy: 162 ± 3 kJ/mol
Barrier: 291 ± 3 kJ/mol

Reactant: C[C@@H]1CN(C)C(=S)[C@H](F)N1
Product: C[C@@H]1[CH-]N(C)C(=S)[C@H](F)[NH2+]1
Reaction energy: 269 ± 3 kJ/mol
Barrier: 298 ± 3 kJ/mol

Reactant: C[C@@H]1CN(C)C(=S)[C@H](F)N1
Product: CC(=N)CN(C)/C(S)=C\F
Reaction energy: 145 ± 3 kJ/mol
Barrier: 301 ± 3 kJ/mol

Reactant: C[C@@H]1CN(C)C(=S)[C@H](F)N1
Product: C=C(C)NC(F)/C(S)=N/C
Reaction energy: 83 ± 3 kJ/mol
Barrier: 301 ± 3 kJ/mol

Reactant: C[C@@H]1CN(C)C(=S)[C@H](F)N1
Product: C=CCN(C)C(=S)C(N)F
Reaction energy: 76 ± 3 kJ/mol
Barrier: 322 ± 3 kJ/mol

Reactant: C[C@@H]1CN(C)C(=S)[C@H](F)N1
Product: CN1C[C@H]2C[C@]1(S)[C@H](F)N2
Reaction energy: 52 ± 3 kJ/mol
Barrier: 334 ± 3 kJ/mol

Reactant: C[C@@H]1CN(C)C(=S)[C@H](F)N1
Product: C/N=C/[C@@H](C)N[C@@H](F)C=S
Reaction energy: 133 ± 3 kJ/mol
Barrier: 348 ± 3 kJ/mol

* * *

Reactant: C=C[B-]1(C)[NH2+]O1.N=C(CN)ON
Product: CC(N/C(=C\N)ON)[B-]1(C)[NH2+]O1
Reaction energy: -29 ± 4 kJ/mol
Barrier: 178 ± 4 kJ/mol

* * *

Reactant: C=CN(C=O)CCC
Product: C/C=N/C=O.C=CC
Reaction energy: 118 ± 2 kJ/mol
Barrier: 273 ± 2 kJ/mol

Reactant: C=CN(C=O)CCC
Product: C/C=N\C=O.C=CC
Reaction energy: 124 ± 2 kJ/mol
Barrier: 285 ± 2 kJ/mol

Reactant: C=CN(C=O)CCC
Product: C=C/N=C\O.C=CC
Reaction energy: 149 ± 2 kJ/mol
Barrier: 311 ± 2 kJ/mol

Reactant: C=CN(C=O)CCC
Product: C=CC.C=CNC=O
Reaction energy: 91 ± 2 kJ/mol
Barrier: 376 ± 2 kJ/mol

Reactant: C=CN(C=O)CCC
Product: C=C.CCCN=C=O
Reaction energy: 64 ± 2 kJ/mol
Barrier: 414 ± 2 kJ/mol

* * *

Reactant: C[C@@]1(O)N2C[C@]21C=S
Product: CC(=O)N1C/C1=C/S
Reaction energy: -72 ± 2 kJ/mol
Barrier: 63 ± 2 kJ/mol

Reactant: C[C@@]1(O)N2C[C@]21C=S
Product: C=C(C=S)/N=C(\C)O
Reaction energy: -167 ± 2 kJ/mol
Barrier: 159 ± 2 kJ/mol

Reactant: C[C@@]1(O)N2C[C@]21C=S
Product: C/C(O)=N\C1=CSC1
Reaction energy: -150 ± 2 kJ/mol
Barrier: 184 ± 2 kJ/mol

Reactant: C[C@@]1(O)N2C[C@]21C=S
Product: C=C(O)N1C/C1=C\S
Reaction energy: 12 ± 2 kJ/mol
Barrier: 187 ± 2 kJ/mol

Reactant: C[C@@]1(O)N2C[C@]21C=S
Product: CC(=O)C1(C=S)CN1
Reaction energy: -110 ± 2 kJ/mol
Barrier: 187 ± 2 kJ/mol

Reactant: C[C@@]1(O)N2C[C@]21C=S
Product: CC1(O)C2=CSCN21
Reaction energy: 0 ± 3 kJ/mol
Barrier: 187 ± 3 kJ/mol

Reactant: C[C@@]1(O)N2C[C@]21C=S
Product: CC1(O)N=C/C1=C\S
Reaction energy: -79 ± 2 kJ/mol
Barrier: 199 ± 9 kJ/mol

* * *

Reactant: C=CCS/C(=C/[SiH3])C(=O)CN
Product: C=CCC([SiH3])C(=S)C(=O)CN
Reaction energy: -9 ± 3 kJ/mol
Barrier: 78 ± 3 kJ/mol

* * *

Reactant: O=C1CN/C1=C/F
Product: F/C=C1\[C]OCN1
Reaction energy: 145 ± 2 kJ/mol
Barrier: 203 ± 9 kJ/mol

Reactant: O=C1CN/C1=C/F
Product: OC1=CN/C1=C/F
Reaction energy: 80 ± 2 kJ/mol
Barrier: 368 ± 2 kJ/mol

* * *

Reactant: CC[C@@H](O)OC[C@@H](F)CF
Product: CCC=O.OCC(F)CF
Reaction energy: 54 ± 3 kJ/mol
Barrier: 199 ± 3 kJ/mol

Reactant: CC[C@@H](O)OC[C@@H](F)CF
Product: CCC(O)OC/C=C/F.F
Reaction energy: 67 ± 3 kJ/mol
Barrier: 263 ± 3 kJ/mol

Reactant: CC[C@@H](O)OC[C@@H](F)CF
Product: CCC(O)O/C=C/CF.F
Reaction energy: 45 ± 3 kJ/mol
Barrier: 283 ± 3 kJ/mol

Reactant: CC[C@@H](O)OC[C@@H](F)CF
Product: C=C(F)COC(O)CC.F
Reaction energy: 47 ± 3 kJ/mol
Barrier: 293 ± 3 kJ/mol

Reactant: CC[C@@H](O)OC[C@@H](F)CF
Product: C/C=C/OCC(F)CF.O
Reaction energy: 79 ± 3 kJ/mol
Barrier: 293 ± 3 kJ/mol